Isomers by computed energy, eV (electronic energies, gas phase; best shapes found)

N=C([O-])CBr  0.00
N/C([O-])=C/Br  0.58 ± 0.02
[NH-]/C(O)=C\Br  1.07 ± 0.02

C=C(C#C[O-])C(=[NH2+])C(N)=O  0.00
NC(=O)C1(N)CC1=C=C=O  0.08 ± 0.03
N=C(O)C1(N)CC1=C=C=O  0.68 ± 0.03

CC(=O)OCC(=[NH2+])O[B-](F)(F)F  0.00
CC(=O)OCC(N)(F)OB(F)F  1.14 ± 0.04
CC(=O)OC(N)(CF)OB(F)F  1.46 ± 0.04

C[C@H]1SC(=O)N(CF)[C@@H]1Cl  0.00
C/C=C(\Cl)N(CF)C(=O)S  0.99 ± 0.03
CC(C(=O)S)/C(Cl)=N/CF  1.07 ± 0.03
C/C=C(\Cl)N(CF)C(O)=S  1.16 ± 0.03